Computed reactions, easiest found (gas phase, electronic energies; products apart, ions in contact; machine-learned potential)

Reactant: C=CC(N)(O)C(C)=C(C)C
Product: C=CC(=N)C(C)=C(C)C.O
Reaction energy: 4.4 ± 0.7 kcal/mol
Barrier: 46.4 ± 0.7 kcal/mol

Reactant: C=C1[C@H](C)[C@H](O)[C@@H]1Cl
Product: C/C(=C\Cl)C(C)C=O
Reaction energy: -14.0 ± 0.6 kcal/mol
Barrier: 43.5 ± 0.6 kcal/mol

Reactant: C=C1[C@H](C)[C@H](O)[C@@H]1Cl
Product: C/C=C(\C)C(Cl)C=O
Reaction energy: -12.3 ± 0.6 kcal/mol
Barrier: 45.4 ± 0.6 kcal/mol

Reactant: C=C1[C@H](C)[C@H](O)[C@@H]1Cl
Product: C[C@H]1C(CCl)=C[C@H]1O
Reaction energy: 3.1 ± 0.6 kcal/mol
Barrier: 52.7 ± 0.6 kcal/mol

Reactant: C=C1[C@H](C)[C@H](O)[C@@H]1Cl
Product: C=C(CCl)C(C)C=O
Reaction energy: -11.9 ± 0.6 kcal/mol
Barrier: 79.1 ± 0.6 kcal/mol

Reactant: C=C1[C@H](C)[C@H](O)[C@@H]1Cl
Product: C=C(CC)C(Cl)C=O
Reaction energy: -10.6 ± 0.6 kcal/mol
Barrier: 80.8 ± 0.6 kcal/mol

Reactant: C/C(O)=[O+]/CCO
Product: CC(=O)OCC[OH2+]
Reaction energy: 21.3 ± 0.3 kcal/mol
Barrier: 24.6 ± 0.3 kcal/mol

Reactant: C/C(O)=[O+]/CCO
Product: CC1=[O+]CCO1.O
Reaction energy: -2.6 ± 0.3 kcal/mol
Barrier: 41.7 ± 0.3 kcal/mol

Reactant: C/C(O)=[O+]/CCO
Product: C/C(O)=[O+]/C(C)O
Reaction energy: -3.9 ± 0.3 kcal/mol
Barrier: 46.7 ± 0.3 kcal/mol